Computed activation energies (gas phase, no zero-point energy; closed-shell steps only; from a machine-learned potential, ±0.7 kcal/mol)

Reactions of CNC(C(=O)O)P(C)C
→ C/N=C/P(C)C.O.[C-]#[O+]: activation energy 68 kcal/mol
→ CN1C(P(C)C)C1(O)O: activation energy 69 kcal/mol
→ CNCP(C)C.O=C=O: activation energy 76 kcal/mol
→ CNC(=C=O)P(C)C.O: activation energy 79 kcal/mol
Reactions of C=CCC(NSC)C(=O)O
→ CSN[C@H]1C[C@@H](C)OC1=O: activation energy 55 kcal/mol
→ C=CCO/C(O)=C/NSC: activation energy 57 kcal/mol
→ C=C/C=C/C(=O)O.CSN: activation energy 69 kcal/mol
→ C=CC/C=N/SC.O.[C-]#[O+]: activation energy 71 kcal/mol